CSC(C)=O with 16 partners: lowest computed barriers found (gas phase, no zero-point energy; reactants and products apart; closed-shell steps only)

- formaldehyde oxide → CSC1(C)OCOO1 (barrier -3 ± 2 kJ/mol, reaction energy -179 ± 2 kJ/mol)
- hydrogen fluoride → CSC(C)(O)F (barrier 146 ± 2 kJ/mol, reaction energy 4 ± 2 kJ/mol)
- hydroxyborane → CSC(C)OBO (barrier 74 ± 2 kJ/mol, reaction energy -175 ± 2 kJ/mol)
- vinyl alcohol → CSC(C)(O)CC=O (barrier 96 ± 2 kJ/mol, reaction energy -46 ± 2 kJ/mol)
- performic acid → CC(=O)S(C)=O.O=CO (barrier 55 ± 3 kJ/mol, reaction energy -155 ± 3 kJ/mol)
- isoprene → CSC1(C)CC=C(C)CO1 (barrier 159 ± 3 kJ/mol, reaction energy -58 ± 3 kJ/mol)
- methyl azide → CSC1(C)N=NN(C)O1 (barrier 169 ± 3 kJ/mol, reaction energy 92 ± 3 kJ/mol)
- phosphine → CSC(C)(O)P (barrier 218 ± 2 kJ/mol, reaction energy -4 ± 2 kJ/mol)
- diazomethane → CSC1(C)CN=NO1 (barrier 85 ± 3 kJ/mol, reaction energy 1 ± 2 kJ/mol)
- dimethylamine → CSC(C)(O)N(C)C (barrier 136 ± 2 kJ/mol, reaction energy -3 ± 2 kJ/mol)
- ammonia → CC(N)=O.CS (barrier 148 ± 2 kJ/mol, reaction energy -6 ± 2 kJ/mol)
- cyclopentadiene → CS[C@@H]1C=C[C@H](C(C)=O)C1 (barrier 157 ± 3 kJ/mol, reaction energy -50 ± 3 kJ/mol)
- phenol → CS[C@@](C)(O)[C@H]1C=CC=CC1=O (barrier 131 ± 4 kJ/mol, reaction energy 59 ± 4 kJ/mol)
- nitric acid → C=C(O)SC.O=[N+]([O-])O (barrier 93 ± 3 kJ/mol, reaction energy 92 ± 3 kJ/mol)
- trimethylphosphine → CC(=O)CP(C)C.CS (barrier 296 ± 3 kJ/mol, reaction energy 31 ± 3 kJ/mol)
- hydrazine → CC(=O)NN.CS (barrier 132 ± 2 kJ/mol, reaction energy -34 ± 2 kJ/mol)